Lowest calculated barriers found (electronic energies, gas phase; products apart; closed-shell steps only; machine-learned potential)

**CC#CC(C)(CF)OC**
* C=O.CC=C=C(C)CF, barrier 198 ± 3 kJ/mol, reaction energy 45 ± 3 kJ/mol  (loss of formaldehyde)
* CC#C/C(C)=C\F.CO, barrier 296 ± 3 kJ/mol, reaction energy 57 ± 3 kJ/mol  (loss of methanol)
* C=C=C=C(C)CF.CO, barrier 309 ± 3 kJ/mol, reaction energy 108 ± 3 kJ/mol  (loss of methanol)
* COC1(C)C/C1=C(/C)F, barrier 320 ± 3 kJ/mol, reaction energy 12 ± 3 kJ/mol
* CC#CC(F)(CC)OC, barrier 348 ± 3 kJ/mol, reaction energy -38 ± 3 kJ/mol


**CCC[C@H](C)[C@]1(N)CS1**
* CCCC(C)C(=N)CS, barrier 92 ± 3 kJ/mol, reaction energy 3 ± 3 kJ/mol
* CCC/C(C)=C(/N)CS, barrier 166 ± 3 kJ/mol, reaction energy 7 ± 3 kJ/mol
* CCC[C@H](C)[C@@H](N)C=S, barrier 177 ± 3 kJ/mol, reaction energy 30 ± 3 kJ/mol
* CCCC(C)/C(N)=C\S, barrier 181 ± 3 kJ/mol, reaction energy 11 ± 3 kJ/mol
* CCC[C@H](C)[C@]1([NH3+])[CH-]S1, barrier 290 ± 3 kJ/mol, reaction energy 274 ± 3 kJ/mol  ([1,3] hydrogen shift)
* CCCC(C)CC(N)=S, barrier 312 ± 9 kJ/mol, reaction energy -60 ± 3 kJ/mol
* CCC/C(C)=C(\N)CS, barrier 331 ± 3 kJ/mol, reaction energy 11 ± 3 kJ/mol


**CN(O)C(=S)CCl**
* CC(S)(CCl)N=O, barrier 226 ± 2 kJ/mol, reaction energy 63 ± 2 kJ/mol
* CN(O)/C(S)=C\Cl, barrier 242 ± 2 kJ/mol, reaction energy 84 ± 2 kJ/mol  ([1,3] hydrogen shift)
* CN1SC1(O)CCl, barrier 246 ± 9 kJ/mol, reaction energy -33 ± 2 kJ/mol
* CS/C(CCl)=N/O, barrier 278 ± 2 kJ/mol, reaction energy 8 ± 2 kJ/mol  ([1,3] shift of a group)
* C/N=C1\SC1Cl.O, barrier 293 ± 2 kJ/mol, reaction energy -5 ± 2 kJ/mol  (loss of water)
* C=NC(=S)CCl.O, barrier 298 ± 3 kJ/mol, reaction energy -43 ± 2 kJ/mol  (loss of water)


**CO/C(C#N)=C(/C)OC(C)C**
* C=C(OC(C)C)C(=C=N)OC, barrier 298 ± 3 kJ/mol, reaction energy 123 ± 3 kJ/mol  ([1,5] hydrogen shift)
* C=C=C(C#N)OC.CC(C)O, barrier 346 ± 3 kJ/mol, reaction energy 150 ± 3 kJ/mol